Computed reactions, easiest found (gas phase, no zero-point energy; reactants and products apart; closed-shell steps only; machine-learned potential)

CNC(C)(S)C(=C=O)CO
1. C[NH2+]C(C)([S-])C(=C=O)CO; activation energy 26 ± 1 kcal/mol, energy change +7 ± 1 kcal/mol
2. C=O.CNC(C)(S)C#CO; activation energy 55 ± 1 kcal/mol, energy change +52 ± 1 kcal/mol
3. C=O.CNC(C)(S)C=C=O; activation energy 61 ± 1 kcal/mol, energy change +19 ± 1 kcal/mol
4. C/C(S)=C(\C=O)CO.C=N; activation energy 65 ± 1 kcal/mol, energy change +13 ± 1 kcal/mol
CC(C)=C/C(=C/CN)C(C)O
1. C=C(C)[C@@H]1[C@@H](CN)[C@H]1[C@@H](C)O; activation energy 70 ± 2 kcal/mol, energy change +4 ± 1 kcal/mol
2. CC(C)[C@@H]1O[C@@H](C)/C1=C\CN; activation energy 73 ± 1 kcal/mol, energy change +7 ± 1 kcal/mol
3. C.CC(C)=C/C(C=O)=C/CN; activation energy 87 ± 1 kcal/mol, energy change +8 ± 1 kcal/mol
4. CC1=C[C@@H](CN)C([C@@H](C)O)=C1.[H][H]; activation energy 96 ± 2 kcal/mol, energy change +9 ± 1 kcal/mol
N#CSN1CP1.O=C1C=CN=N1
1. N#CSN1CP1[NH+]1C=CC([O-])=N1; activation energy 21 ± 1 kcal/mol, energy change -20 ± 1 kcal/mol
2. O=C1C2C=NN1N=C2SN1CP1; activation energy 27 ± 1 kcal/mol, energy change +5 ± 1 kcal/mol
3. C1=C2N=NC1N=C(SN1CP1)O2; activation energy 56 ± 1 kcal/mol, energy change +50 ± 1 kcal/mol
C[C@@H](Br)[C@@H]1NC[C@]1(C)F
1. C[C@@H]1NC[C@](C)(F)[C@@H]1Br; activation energy 47 ± 1 kcal/mol, energy change -15 ± 1 kcal/mol
2. C[C@H]1[C@H](Br)NC[C@]1(C)F; activation energy 59 ± 1 kcal/mol, energy change -20 ± 1 kcal/mol
3. Br.C=C[C@@H]1NC[C@]1(C)F; activation energy 60 ± 1 kcal/mol, energy change +25 ± 1 kcal/mol
4. C[C@@H](Br)[C@@H](F)[C@@]1(C)CN1; activation energy 76 ± 1 kcal/mol, energy change +8 ± 1 kcal/mol
C/C=C(\O)CN(C)C
1. C=CC(=O)CN(C)C.[H][H]; activation energy 67 ± 1 kcal/mol, energy change +31 ± 1 kcal/mol
2. CCC(=O)CN(C)C; activation energy 68 ± 1 kcal/mol, energy change -6 ± 1 kcal/mol
3. C/C=C(\[O-])C=[N+](C)C.[H][H]; activation energy 68 ± 1 kcal/mol, energy change +46 ± 1 kcal/mol
4. CC=C=CN(C)C.O; activation energy 88 ± 1 kcal/mol, energy change +30 ± 1 kcal/mol
5. CC(C)C1(O)CN1C; activation energy 97 ± 1 kcal/mol, energy change +8 ± 1 kcal/mol
6. CC=C=O.CN(C)C; activation energy 98 ± 1 kcal/mol, energy change +23 ± 1 kcal/mol
CCP1CNC(F)C1
1. CCP1CC=NC1.F; activation energy 39 ± 1 kcal/mol, energy change +11 ± 1 kcal/mol
2. CCP1C=CNC1.F; activation energy 40 ± 1 kcal/mol, energy change +15 ± 1 kcal/mol
3. CCP(/C=C/F)CN; activation energy 75 ± 1 kcal/mol, energy change +22 ± 1 kcal/mol
4. C=NC(F)CPCC; activation energy 93 ± 1 kcal/mol, energy change +22 ± 1 kcal/mol
C=C([SiH3])NO.C=C=CNCCl
1. C#C[C@@H](C[C@H]([SiH3])NO)NCCl; activation energy 39 ± 1 kcal/mol, energy change -13 ± 1 kcal/mol
CCC(Br)CC(C)(C)OC
1. Br.CC/C=C\C(C)(C)OC; activation energy 58 ± 1 kcal/mol, energy change +25 ± 1 kcal/mol
2. C=C(C)CC(Br)CC.CO; activation energy 67 ± 1 kcal/mol, energy change +17 ± 1 kcal/mol
3. COC(C)(C)CC(C)CBr; activation energy 69 ± 1 kcal/mol, energy change +1 ± 1 kcal/mol
C=C/C(=C\NN)CCC
1. C/C=C(\C=N\N)CCC; activation energy 27 ± 1 kcal/mol, energy change -12 ± 1 kcal/mol
C=C(P)[C@@](C)(CO)[C@](C)(N)[SiH3]
1. C[C@@]1(N)[SiH2]C[C@H](P)[C@@]1(C)CO; activation energy 54 ± 1 kcal/mol, energy change -27 ± 1 kcal/mol
2. C[C@]1(CO)[C@](C)(N)[SiH2][C@@]1(C)P; activation energy 55 ± 1 kcal/mol, energy change -11 ± 1 kcal/mol
3. C=C(P)[C@@](C)(CO)[C@](C)([NH3+])[SiH2-]; activation energy 60 ± 1 kcal/mol, energy change +42 ± 1 kcal/mol
4. C=C(P)C(C)(C)C(C)(N)[SiH2]O; activation energy 76 ± 1 kcal/mol, energy change -43 ± 1 kcal/mol
5. C=C(P)C(C)CO.CC(=N)[SiH3]; activation energy 93 ± 1 kcal/mol, energy change +13 ± 1 kcal/mol
6. C=C(P)[C@H](C)[C@](C)(N)[SiH3].C=O; activation energy 94 ± 1 kcal/mol, energy change +19 ± 1 kcal/mol
C[C@@H]1C2=NC(=O)N=N[C@H]21
1. CC1C=C1N=C=O.N#N; activation energy 6 ± 1 kcal/mol, energy change -51 ± 1 kcal/mol
2. C/C=C1\C=[N+]=NC([O-])=N1; activation energy 8 ± 1 kcal/mol, energy change -9 ± 2 kcal/mol
3. CC(C#N)/C=N/N=C=O; activation energy 23 ± 1 kcal/mol, energy change -49 ± 1 kcal/mol
4. CC(C#N)/C=N\N=C=O; activation energy 26 ± 2 kcal/mol, energy change -49 ± 1 kcal/mol
CC(=O)N/N=C(\CN)OCCl
1. C/C(O)=N\N=C(/CN)OCCl; activation energy 43 ± 1 kcal/mol, energy change +7 ± 1 kcal/mol
2. C=C(/N=N/C(C)=O)OCCl.N; activation energy 56 ± 1 kcal/mol, energy change +40 ± 1 kcal/mol
3. C/C([O-])=N/[NH+]=C(\CN)OCCl; activation energy 69 ± 1 kcal/mol, energy change +16 ± 1 kcal/mol
4. C=C1NNC(CN)(OCCl)O1; activation energy 70 ± 1 kcal/mol, energy change +19 ± 1 kcal/mol
5. C=C(O)N/N=C(\CN)OCCl; activation energy 72 ± 1 kcal/mol, energy change +24 ± 1 kcal/mol
6. C=C=O.NC/C(=N\N)OCCl; activation energy 79 ± 1 kcal/mol, energy change +40 ± 1 kcal/mol
7. C.NC/C(=N\N=C=O)OCCl; activation energy 84 ± 1 kcal/mol, energy change +21 ± 1 kcal/mol